Partners for O=C(F)CC(F)(F)F: lowest calculated barriers found (electronic energies, gas phase; reactants and products apart; ±3 kJ/mol)

| partner | products | barrier (kJ/mol) | reaction energy (kJ/mol) |
|---|---|---|---|
| hydrogen bromide | F.O=C(Br)CC(F)(F)F | 142 | 9 |
| cyclopentadiene | OC(F)(CC(F)(F)F)C1C=CC=C1 | 150 | -40 |
| hydrogen peroxide | F.O=C(CC(F)(F)F)OO | 152 | -41 |
| hydrogen fluoride | OC(F)(F)CC(F)(F)F | 166 | -25 |
| hydrogen sulfide | F.O=C(S)CC(F)(F)F | 183 | 1 |
| hydrogen cyanide | N=CO/C(F)=C/C(F)(F)F | 185 | 78 |